Lowest calculated barriers found (gas phase, electronic energies; products apart)

Reactions of C=NC(=C)C(C)(O)CCl
- CC(O)(CCl)C1=NCC1: barrier 37.6 ± 0.6 kcal/mol, reaction energy 0.8 ± 0.6 kcal/mol
- C=N[C@@]1(C)O[C@@]1(C)CCl: barrier 57.2 ± 0.6 kcal/mol, reaction energy 7.3 ± 0.6 kcal/mol
- C=C1NCOC1(C)CCl: barrier 62.2 ± 0.6 kcal/mol, reaction energy -7.6 ± 0.7 kcal/mol
- C=C=NC.CC(=O)CCl: barrier 62.3 ± 0.7 kcal/mol, reaction energy 20.9 ± 0.6 kcal/mol
- C=NC(=C)C(=C)CCl.O: barrier 71.2 ± 0.6 kcal/mol, reaction energy 15.6 ± 0.6 kcal/mol
- C=NC(=C)/C(C)=C/Cl.O: barrier 75.2 ± 0.6 kcal/mol, reaction energy 12.8 ± 0.6 kcal/mol

---

Reactions of C=C1OC(=O)SC(C)(CO)O1
- C=C(O)OC1(C)COC(=O)S1: barrier 39.3 ± 0.8 kcal/mol, reaction energy -6.3 ± 0.8 kcal/mol
- C=C(CO)SC(=O)OC(C)=O: barrier 43.6 ± 0.8 kcal/mol, reaction energy -11.4 ± 0.8 kcal/mol
- CC(=O)OC(=O)S/C(C)=C/O: barrier 45.4 ± 0.8 kcal/mol, reaction energy -16.6 ± 0.8 kcal/mol
- C=C1O[C@@]2(O)OC[C@@](C)(O1)S2: barrier 50.2 ± 0.8 kcal/mol, reaction energy 6.1 ± 0.8 kcal/mol
- C=C1OC(=O)SC(C)O1.C=O: barrier 97.3 ± 0.8 kcal/mol, reaction energy 21.8 ± 0.8 kcal/mol

---

Reactions of CC(C)CS(N)(=O)=O
- CC(C)CS(=N)(=O)O: barrier 46.6 ± 0.6 kcal/mol, reaction energy 25.0 ± 0.6 kcal/mol
- CC(C)C=S(=O)=O.N: barrier 66.2 ± 0.6 kcal/mol, reaction energy 41.3 ± 0.6 kcal/mol
- CC(C)C=S(N)(=O)O: barrier 68.9 ± 0.6 kcal/mol, reaction energy 49.0 ± 0.6 kcal/mol
- C=CC.C=S(N)(=O)O: barrier 87.1 ± 0.6 kcal/mol, reaction energy 72.3 ± 0.6 kcal/mol

---

Reactions of O=C(Br)CSSS
- Br.O=C1CSSS1: barrier 31.0 ± 0.5 kcal/mol, reaction energy 5.9 ± 0.5 kcal/mol
- Br.O=C=CSSS: barrier 37.9 ± 0.5 kcal/mol, reaction energy 25.9 ± 0.6 kcal/mol
- OC1(Br)CSSS1: barrier 43.1 ± 0.5 kcal/mol, reaction energy 4.1 ± 0.5 kcal/mol
- O=C(CSBr)SS: barrier 66.0 ± 2.1 kcal/mol, reaction energy 6.2 ± 0.5 kcal/mol
- O/C(Br)=C/SSS: barrier 71.8 ± 0.5 kcal/mol, reaction energy 17.2 ± 0.5 kcal/mol